Calculated reaction path (gas phase, no zero-point energy; ±2 kJ/mol)

CC#CC1=NSCC1 → C=C=C=C1CCSN1 ([1,5] hydrogen shift)

15
reactant, positions in Å
C 0.530 2.760 -2.072
C 0.203 1.732 -1.092
C -0.076 0.906 -0.256
C -0.364 -0.135 0.674
N -0.925 0.113 1.806
S -1.183 -1.296 2.704
C -0.149 -2.348 1.632
C -0.105 -1.584 0.314
H -0.344 3.008 -2.671
H 0.869 3.667 -1.571
H 1.318 2.420 -2.740
H -0.596 -3.333 1.539
H 0.841 -2.440 2.075
H 0.843 -1.702 -0.206
H -0.903 -1.904 -0.361

15
transition state, 267 kJ/mol above the reactant
C 0.343 2.574 -0.991
C 0.145 1.425 -1.723
C -0.217 0.218 -1.794
C -0.356 -0.330 -0.468
N -0.575 0.506 0.511
S -0.575 -0.219 2.052
C 0.210 -1.736 1.412
C -0.211 -1.765 -0.055
H -0.503 3.252 -0.918
H -0.084 1.643 0.117
H 1.313 3.057 -0.987
H -0.146 -2.589 1.981
H 1.290 -1.650 1.515
H 0.508 -2.278 -0.693
H -1.182 -2.251 -0.182

15
product, +94 kJ/mol relative to the reactant
C 0.962 2.445 -2.551
C 0.471 1.626 -1.637
C 0.004 0.846 -0.761
C -0.453 0.010 0.161
N -1.172 0.427 1.296
S -1.325 -0.854 2.447
C -0.040 -1.839 1.640
C -0.235 -1.481 0.169
H 0.798 3.511 -2.487
H -0.816 1.281 1.699
H 1.539 2.064 -3.383
H -0.221 -2.889 1.852
H 0.949 -1.552 1.995
H 0.621 -1.746 -0.449
H -1.123 -1.985 -0.217

Bond lengths, start to saddle to product (Å; atoms in order): C1–H10 1.09, 1.51, 4.75; N5–H10 5.22, 1.30, 1.01